Isomers, calculated energies in eV (gas phase, electronic energies; best shapes found; machine-learned potential, ±0.017 eV)

O=C(O)CCC(=O)/C=C\O  0.00
O=C/C=C(\O)CCC(=O)O  0.08
O=CCC1(O)CCC(=O)O1  0.09
O=CC1C(=O)CCC1(O)O  0.51
O=CC1C(O)=CCC1(O)O  1.06

CC1C=C(O)C(=O)O1  0.00
CC1CC(=O)C(=O)O1  0.14
C/C=C\C(=O)C(=O)O  0.44